Computed reactions and their energies (electronic energies, gas phase; ±0.4 kcal/mol)

reaction, reaction energy (kcal/mol)
C#C[C@H]1O[C@H]2OC=C1O2 -> C#C/C=C(\C=O)OC=O | -68.1